Addition, calculated (electronic energies, gas phase; relative to separate molecules; closed-shell steps only; machine-learned potential, ±0.8 kcal/mol)

barrier, reaction energy in kcal/mol
C=C=C1CC1F.OC#CN1CS1>>C/C(C(=C=O)N1CS1)=C1\CC1F  14.2  -75.4
C=C(CS)NO.O=NC1=C(O)C1>>C=C(CSC1(O)C/C1=N/O)NO  17.6  -48.0
CC1=C(Cl)PC1.[BH2-]1C=CC=[O+]1>>C[C@]1([C@@H]2[BH2-][O+]=CC2)CP=C1Cl  19.1  -13.2
NN(F)F.[SiH3]/C=C/C=S>>FN(F)NC([SiH3])/C=C\S  23.4  -12.5
C/C=C\C1=CN1.N=CC(=O)C=O>>C=C[C@H](C1=CN1)[C@@H](O)C(=O)C=N  26.8  -17.9
C=C1CC(=S)O1.CC(Br)C(F)=S>>C=C1C=C(S[C@](F)(S)[C@H](C)Br)O1  31.4  8.3
CC(=N)CCF.CCC(O)C=S>>C=C(CCF)NSCC(O)CC  34.1  -8.0
CNC(=N)O.N#CC1=CCO1>>CNC(=N)OC1(C#N)CCO1  46.4  -21.1
CNC(=N)O.N#CC1=CCO1>>CN(C(=N)O)[C@H]1CO[C@@H]1C#N  53.9  -20.5
C=C1N=C(C)C1=O.CC1=CC(=S)N1>>CC1=N/C(=C\SC2=CC(C)N2)C1=O  64.2  -13.6